Easiest reactions found, calculated (gas phase, no zero-point energy; products apart; from a machine-learned potential)

CC(=O)OC(C)C#N

| product | barrier (kJ/mol) | reaction energy (kJ/mol) |
|---|---|---|
| C=CC#N.CC(=O)O | 224 ± 2 | 54 ± 2 |
| C=C=O.CC(O)C#N | 313 ± 2 | 162 ± 2 |
| C=C(O)OC(C)C#N | 316 ± 2 | 111 ± 2 |
| CC=C=NOC(C)=O | 329 ± 2 | 255 ± 2 |
| C=C1OC(=N)C(C)O1 | 361 ± 2 | 82 ± 2 |
| CC([O-])=C=[N+]=C(C)O | 437 ± 9 | 220 ± 2 |